Calculated reaction path (electronic energies, gas phase; ±0.02 eV)

O=C1[C@](O)(Cl)[C@]1(F)Br → O=C(Cl)/C(O)=C(/F)Br

9
reactant, positions in Å
O 0.927 0.271 2.066
C 0.420 0.269 0.992
C 0.307 -0.361 -0.372
O -0.376 -1.544 -0.449
Cl 1.555 -0.128 -1.576
C -0.608 0.829 0.058
F -1.908 0.560 0.232
Br -0.304 2.551 -0.670
H 0.196 -2.250 -0.133

9
transition state, 0.43 eV above the reactant
O 0.390 -0.315 1.908
C 0.424 0.216 0.817
C 0.508 -0.451 -0.482
O 0.189 -1.752 -0.518
Cl 1.396 0.034 -1.857
C -0.583 1.005 0.126
F -1.820 0.906 0.601
Br -0.320 2.588 -0.838
H 0.027 -2.036 0.393

9
product, -1.76 eV relative to the reactant
O -0.497 -0.850 1.305
C -0.121 -0.059 0.271
C 0.803 -0.733 -0.660
O 1.136 -1.864 -0.437
Cl 1.399 0.100 -2.062
C -0.627 1.191 0.254
F -1.437 1.523 1.247
Br -0.395 2.587 -0.939
H -0.050 -1.698 1.169

Bond lengths, start to saddle to product (Å; atoms in order): C3–C6 1.56, 1.92, 2.56; O4–H9 0.96, 0.97, 2.00; O1–H9 3.42, 2.32, 0.97


CC(O)C1=C=CONC1 → C=N.CC(O)C#CC=O (retro-[4+2] cycloaddition)

18
reactant, positions in Å
C 2.067 -0.144 -0.109
C 1.092 0.930 0.357
O 1.061 2.030 -0.548
C -0.303 0.390 0.439
C -0.790 -0.340 1.439
C -1.562 -1.417 1.286
O -1.517 -1.973 0.009
N -1.967 -0.910 -0.885
C -1.103 0.277 -0.852
H 1.792 -0.506 -1.097
H 3.079 0.260 -0.156
H 2.063 -0.982 0.586
H 1.379 1.273 1.352
H 1.960 2.336 -0.677
H -2.263 -1.871 1.970
H -2.870 -0.656 -0.492
H -0.360 0.199 -1.648
H -1.733 1.137 -1.070

18
transition state, 0.44 eV above the reactant
C 2.163 -0.032 -0.159
C 1.084 0.900 0.370
O 0.913 2.035 -0.472
C -0.244 0.204 0.447
C -0.746 -0.493 1.428
C -1.712 -1.482 1.360
O -1.708 -2.200 0.307
N -1.970 -0.891 -1.112
C -1.040 0.154 -0.926
H 1.903 -0.403 -1.149
H 3.115 0.499 -0.226
H 2.288 -0.879 0.512
H 1.346 1.224 1.379
H 1.774 2.432 -0.613
H -2.509 -1.600 2.092
H -2.846 -0.642 -0.651
H -0.253 0.080 -1.677
H -1.530 1.127 -1.003

18
product, -1.58 eV relative to the reactant
C 2.202 -0.138 0.065
C 1.259 0.831 0.766
O 0.858 1.894 -0.090
C 0.038 0.132 1.173
C -0.961 -0.489 1.447
C -2.166 -1.243 1.697
O -2.978 -1.477 0.828
N -1.211 -0.994 -2.046
C -1.214 0.276 -2.092
H 1.711 -0.552 -0.813
H 3.108 0.385 -0.238
H 2.480 -0.950 0.735
H 1.739 1.236 1.662
H 1.654 2.341 -0.387
H -2.311 -1.602 2.723
H -1.789 -1.308 -1.267
H -0.644 0.778 -2.869
H -1.751 0.911 -1.388

Changing bonds at start, saddle and product (Å; atoms numbered as listed): C4–C9 1.52, 1.59, 3.50; O7–N8 1.46, 1.95, 3.41


N#CC([SiH3])Br → [SiH3]N=C=CBr ([1,3] shift of a group)

9
reactant, positions in Å
N 0.768 1.891 -1.866
C 0.153 1.264 -1.111
C -0.562 0.423 -0.174
Si 0.482 -1.052 0.409
Br -1.060 1.461 1.406
H -1.498 0.095 -0.619
H -0.375 -1.868 1.283
H 1.645 -0.522 1.131
H 0.895 -1.813 -0.783

9
transition state, 2.35 eV above the reactant
N 1.156 1.184 -1.019
C 0.016 1.034 -0.700
C -1.120 0.439 -0.199
Si 0.868 -0.689 0.144
Br -1.865 1.134 1.396
H -1.825 0.006 -0.889
H 0.374 -0.896 1.519
H 2.336 -0.633 0.279
H 0.510 -1.701 -0.853

9
product, 0.53 eV relative to the reactant
N 0.705 0.460 -0.366
C -0.482 0.709 -0.372
C -1.753 1.045 -0.394
Si 1.548 -0.987 0.139
Br -2.513 1.881 1.116
H -2.391 0.870 -1.242
H 1.139 -1.338 1.509
H 2.983 -0.694 0.089
H 1.212 -2.068 -0.801

Bond lengths, start to saddle to product (Å; atoms in order): C3–Si4 1.90, 2.31, 3.91; N1–Si4 3.73, 2.22, 1.75